Calculated reactions and barriers (electronic energies, gas phase; reactants and products apart)

CC/[CH:1]=[CH:2]\O.C[NH:3]C>>CC[CH2:1][CH:2](O)[N:3](C)C
broken N3–H4; formed C1–H4, C2–N3
activation energy 201 ± 2 kJ/mol   reaction energy -96 ± 2 kJ/mol

CS(=O)(=O)/C=[CH:1]/O.C[NH:2]C>>CS(=O)([O-])=C[CH:1](O)[NH+:2](C)C
formed C1–N2
activation energy 45 ± 3 kJ/mol   reaction energy 28 ± 3 kJ/mol

CS(=O)(=O)/[CH:1]=[CH:2]/O.C[NH:3]C>>CS(=O)(=O)[CH2:1][CH:2](O)[N:3](C)C
broken N3–H4; formed C1–H4, C2–N3
activation energy 122 ± 3 kJ/mol   reaction energy -102 ± 3 kJ/mol

CN[CH3:3].CS(=O)(/C=[CH:1]/O)=[O:2]>>CN[CH2:3][CH:1](O)C=S(C)(=O)[OH:2]
broken C3–H4; formed C1–C3, O2–H4
activation energy 305 ± 3 kJ/mol   reaction energy 75 ± 3 kJ/mol

CN[CH3:3].CS(=O)(=O)/[CH:1]=[CH:2]/O>>CN[CH2:3][CH:2](O)[CH2:1]S(C)(=O)=O
broken C3–H4; formed C1–H4, C2–C3
activation energy 338 ± 3 kJ/mol   reaction energy -112 ± 3 kJ/mol

C[NH:3]C.O[CH:2]=[CH2:1]>>C[N:3](C)[CH:2](O)[CH3:1]
broken N3–H4; formed C1–H4, C2–N3
activation energy 180 ± 2 kJ/mol   reaction energy -100 ± 2 kJ/mol

C(=[CH2:1])[OH:2].C[NH:3][CH3:4]>>C([CH3:1])=[O:2].C[NH2+:3][CH2-:4]
broken O2–H5, C4–H6; formed C1–H6, H5–N3
activation energy 188 ± 2 kJ/mol   reaction energy 215 ± 2 kJ/mol

C[NH:3]C.O[CH:1]=[CH2:2]>>C[N:3](C)[CH2:2][CH2:1]O
broken N3–H4; formed C1–H4, C2–N3
activation energy 219 ± 2 kJ/mol   reaction energy -78 ± 2 kJ/mol

CN[CH3:3].O[CH:1]=[CH2:2]>>CN[CH2:3][CH2:2][CH2:1]O
broken C3–H4; formed C1–H4, C2–C3
activation energy 263 ± 9 kJ/mol   reaction energy -84 ± 2 kJ/mol

C=C[OH:1].C[NH:3][CH3:2]>>C=C[O:1][CH3:2].C[NH2:3]
broken O1–H4, C2–N3; formed O1–C2, H4–N3
activation energy 298 ± 2 kJ/mol   reaction energy 12 ± 2 kJ/mol

C[NH:3]C.O/[CH:2]=[CH:1]\C(F)(F)F>>C[N:3](C)[CH:2](O)[CH2:1]C(F)(F)F
broken N3–H4; formed C1–H4, C2–N3
activation energy 166 ± 3 kJ/mol   reaction energy -96 ± 3 kJ/mol

CN[CH3:3].O/[CH:2]=[CH:1]\C(F)(F)F>>CN[CH2:3][CH:2](O)[CH2:1]C(F)(F)F
broken C3–H4; formed C1–H4, C2–C3
activation energy 363 ± 3 kJ/mol   reaction energy -112 ± 3 kJ/mol